Loss of methane: 10 computed examples (gas phase, electronic energies; closed-shell steps only)

barrier in kcal/mol
CC[C@@H](C)[C@](C)([SiH2]C)[SiH2]Cl>>C.C/C=C/C(C)([SiH2]C)[SiH2]Cl  88.6 ± 2.1
C/C(F)=C(/C)[C@@H](C)[C@H](C)O>>C.C=C(F)/C(C)=C\C(C)O  91.1 ± 0.7
CC1C(CO)=C1N(C)C>>C.CN(C)C1=CC/1=C\O  82.4 ± 0.7
CCC(C)(COC)SC>>C.CCC(C)(C=O)SC  91.9 ± 2.1
CC1=N[Si](C)(O)C(C)(C)CC1>>C.CC1=N[Si](=O)C(C)(C)CC1  67.4 ± 0.8
CC(O)(C#N)O[SiH3]>>C.N#CC(=O)O[SiH3]  85.7 ± 0.5
C/C=C(C)/C=C/N=C(/C)N>>C.C/C=C(C)/C=C/N=C=N  102.8 ± 0.7
CC/C(=C\O)[C@@H](F)[C@@H](C)O>>C.C=C(C=O)[C@@H](F)[C@@H](C)O  67.9 ± 0.8
C=C(C)[C@@]1(C)NCN[C@@H]1C>>C.C=C(C)C1=NCNC1C  98.7 ± 0.7
C/C(N)=C(/C)NC(C)C>>C.CC(N)=C=NC(C)C  108.7 ± 0.6